Lowest calculated barriers found (electronic energies, gas phase; reactants and products apart; from a machine-learned potential)

C[C@@H](N)[C@H]1NC(=C=O)O1
1. CC(N)/C=[NH+]/C([O-])=C=O; Ea = 1.33 ± 0.03 eV; reaction energy -0.34 ± 0.09 eV
2. C[C@@H](N)[C@H]1[NH+]=C=C([O-])O1; Ea = 1.49 ± 0.03 eV; reaction energy -1.29 ± 0.03 eV

CC(Cl)c1ncco1.COC(C)(O)S
1. CC(Cl)c1ncco1.COC(C)=O.S; Ea = 0.67 ± 0.04 eV; reaction energy -0.32 ± 0.04 eV
2. CO[C@@](C)(O)S[C@H]1C=N[C@H]([C@H](C)Cl)O1; Ea = 1.87 ± 0.04 eV; reaction energy -0.20 ± 0.04 eV
3. CO[C@@](C)(O)S[C@H]1CN=C([C@H](C)Cl)O1; Ea = 2.25 ± 0.04 eV; reaction energy -0.45 ± 0.04 eV
4. C[C@@H](Cl)[C@H]1N=C[C@H](CO[C@](C)(O)S)O1; Ea = 3.07 ± 0.04 eV; reaction energy -0.23 ± 0.04 eV

O=C(O)[C@@H]1NC[C@@H]1O
1. O=CCNC=C(O)O; Ea = 1.46 ± 0.02 eV; reaction energy 0.47 ± 0.02 eV
2. C1=CNC1.O.O=C=O; Ea = 2.42 ± 0.02 eV; reaction energy 0.63 ± 0.02 eV
3. OC1(O)O[C@H]2CN[C@H]21; Ea = 2.53 ± 0.02 eV; reaction energy 1.02 ± 0.02 eV
4. O[C@H]1CN2[C@H]1C2(O)O; Ea = 3.22 ± 0.02 eV; reaction energy 1.55 ± 0.02 eV
5. O=CCNCC(=O)O; Ea = 3.49 ± 0.02 eV; reaction energy -0.42 ± 0.02 eV
6. CNC(C=O)C(=O)O; Ea = 3.49 ± 0.02 eV; reaction energy -0.35 ± 0.02 eV